Lowest calculated barriers found (electronic energies, gas phase; reactants and products apart; closed-shell steps only; ±0.02 eV)

From CNC(C#N)OC
* C/N=C\C#N.CO, Ea = 2.66 eV   energy change 0.62 eV  (loss of methanol)
* C=O.CNC=C=N, Ea = 2.70 eV   energy change 1.75 eV  (loss of formaldehyde)
* C=N.COC=C=N, Ea = 3.04 eV   energy change 2.16 eV
* CNC1[C]NCO1, Ea = 3.65 eV   energy change 1.35 eV

From B1CC=C=CN1.CSC(N)C=N
* CSC(N)CNB1CC=C=CN1, Ea = 1.07 eV   energy change -2.16 eV  (addition)
* CSC(N)CNC1=CCBN=C1, Ea = 3.42 eV   energy change -1.85 eV  (addition)